Lowest calculated barriers found (gas phase, no zero-point energy; products apart; closed-shell steps only)

product, reaction energy, barrier (kcal/mol)

C/N=C(/C)[B-]1(C)O[OH+]1
C/N=C(/C)B(C)OO	-13.8 ± 0.6	3.7 ± 0.6
C=[N+]=C(C)[B-](C)(O)O	-72.2 ± 0.6	14.2 ± 2.1
C/C=N/C.CB1OO1	-14.2 ± 0.6	35.9 ± 0.6
C=C(NC)[B-]1(C)O[OH+]1	-2.0 ± 0.6	59.7 ± 0.6


CC1(Br)COC(=O)C1=O
Br.C=C1COC(=O)C1=O	+19.4 ± 0.7	55.6 ± 0.7
CC1(Br)COC1=O.[C-]#[O+]	+11.5 ± 0.6	59.8 ± 0.6
CC(Br)(C=O)C(=O)C=O	+18.7 ± 0.7	72.2 ± 0.7
O=C1OCC(CBr)C1=O	+0.6 ± 0.6	75.7 ± 0.6
C=C(Br)COC(=O)C=O	+21.0 ± 0.7	82.0 ± 0.6
C=C(Br)COC(O)=C=O	+60.8 ± 0.6	90.7 ± 0.7


C=CCC(C)(CCl)NC
C/N=C(/C)CCl.C=CC	+17.9 ± 0.6	54.2 ± 0.6
C=C(CCl)NC.C=CC	+17.6 ± 0.6	59.0 ± 0.7
C=CC.CN/C(C)=C/Cl	+18.9 ± 0.6	63.0 ± 0.7
C[C@H]1C[C@](C)(CCl)N1C	+0.6 ± 0.6	68.8 ± 0.6
C=CC/C(C)=N/C.CCl	+17.1 ± 0.6	79.3 ± 2.1
CN1CCCC1(C)CCl	-13.3 ± 0.6	99.6 ± 0.6
C.C=CC/C(CCl)=N/C	+15.7 ± 0.6	103.4 ± 0.6
CN[C@]1(C)CCC[C@@H]1Cl	-18.4 ± 0.6	106.0 ± 0.7
CNC1(CCl)CCCC1	-15.2 ± 0.6	109.5 ± 0.6